Computed reactant, transition state and product (gas phase, no zero-point energy; ±1.4 kcal/mol)

C=C[C@]1(OCC)N[C@H]1CN → C=C[C-](/[NH+]=C\CN)OCC (ring opening)

24
reactant, positions in Å
C 0.2 0.5 3.1
C 0.6 -0.2 2.0
C -0.3 -0.4 0.8
O -1.2 0.6 0.5
C -0.6 1.9 0.3
C 0.3 2.1 -0.9
N -0.8 -1.7 0.6
C 0.2 -1.3 -0.3
C -0.1 -1.1 -1.8
N -0.1 -2.4 -2.4
H 0.9 0.6 3.9
H -0.7 1.1 3.1
H 1.5 -0.8 2.0
H -0.1 2.3 1.2
H -1.5 2.6 0.2
H 1.2 1.5 -0.8
H -0.2 1.8 -1.8
H 0.6 3.1 -0.9
H -0.5 -2.3 1.3
H 1.2 -1.7 -0.2
H 0.5 -0.4 -2.2
H -1.2 -0.7 -1.8
H 0.8 -2.7 -2.6
H -0.6 -2.4 -3.3

24
transition state, 48.8 kcal/mol above the reactant
C 0.4 1.0 3.1
C 0.5 -0.0 2.2
C -0.3 -0.3 1.1
O -1.3 0.4 0.6
C -1.0 1.8 0.4
C 0.0 2.1 -0.7
N -0.3 -1.6 0.5
C 0.6 -1.8 -0.6
C 0.1 -1.2 -1.9
N -0.3 -2.3 -2.8
H 1.1 1.1 3.9
H -0.5 1.7 3.2
H 1.4 -0.7 2.3
H -0.7 2.3 1.3
H -2.0 2.2 0.1
H 1.0 1.6 -0.4
H -0.3 1.7 -1.6
H 0.2 3.2 -0.8
H -0.1 -2.3 1.3
H 1.3 -2.6 -0.6
H 0.9 -0.6 -2.3
H -0.7 -0.6 -1.7
H 0.5 -2.9 -3.0
H -0.6 -2.0 -3.7

24
product, 15.1 kcal/mol relative to the reactant
C -0.0 1.1 3.3
C 0.4 0.1 2.5
C 0.0 -0.2 1.1
O -0.8 0.7 0.4
C -0.1 1.9 0.1
C 1.0 1.7 -0.9
N 0.4 -1.3 0.5
C 0.1 -1.8 -0.7
C -1.0 -1.4 -1.6
N -1.0 -2.2 -2.8
H 0.3 1.2 4.3
H -0.7 1.8 2.9
H 1.1 -0.6 2.9
H 0.3 2.4 1.0
H -0.9 2.5 -0.4
H 1.8 0.9 -0.5
H 0.7 1.3 -1.9
H 1.6 2.6 -1.1
H 0.9 -1.9 1.1
H 0.5 -2.9 -0.8
H -0.8 -0.3 -1.8
H -2.0 -1.4 -1.1
H -0.1 -2.1 -3.3
H -1.7 -2.0 -3.4

Bond lengths, start to saddle to product (Å; atoms in order): C3-C8 1.49, 2.37, 2.48